Isomers by computed energy, kcal/mol (gas phase, electronic energies; best shapes found; ±0.6 kcal/mol)

SCC(Cl)/N=N/S  0.0
S=NNC(Cl)CS  0.6
SC/C(Cl)=N\NS  5.0
[S-]CC(Cl)/[NH+]=N/S  38.0

---

CN1CN=C2CCN(C=O)C21  0.0
C=NC1CCN(C=O)/C1=N\C  4.9
CN1CNC2=CCN(C=O)C21  7.8
CN1C[N-]C2=CC[NH+](C=O)C21  64.6

---

O=C1CCCC1(O)CBr  0.0
CCCC(=O)C(=O)CBr  10.0
CC/C=C(\O)C(=O)CBr  11.7
CCCC(=O)/C(O)=C/Br  11.8
CCCC1(O)O/C1=C/Br  45.8

---

C[C@@H]1CBC[C@H]1S  0.0
BCC(C)C(C)=S  18.8
C[C@@H]1CB[C@@]1(C)S  23.7
BCC(C)C(=C)S  26.3

---

C=CP(CC)SC(N)=S  0.0
CCP1C(=S)SNC1C  9.4
CCP1CCNSC1=S  12.9
C=CP(CC)C(=S)SN  22.2

---

CC/C=C/C(=O)C(=O)CP(C)C  0.0
CP(C)CC(=O)C(=O)CC1CC1  9.5
CP(C)C/C(O)=C1\C[C@@H]2C[C@@H]2O1  20.3

---

CCC1(O)CN(C)CS1  0.0
CCC(=O)CN(C)CS  7.8
C/C=C(\O)CN(C)CS  16.1
CCC(=O)C[NH+](C)C[S-]  23.6

---

OCCC1=NC=NC1  0.0
OC/C=C1/CN=CN1  6.1
C1=NC[C@@H]([C@H]2CO2)N1  21.9

---

C=C(Cl)C(O)=C(C)C  0.0
CC(C)=C=C(Cl)CO  15.7
CC(C)C1=C(Cl)CO1  17.5

---

CC(=O)OCC(=O)c1ccco1  0.0
C#C/C=C(\O)C(=O)COC(C)=O  35.2
C#CCC(=O)C(=O)COC(C)=O  36.1
C#CCC(=O)/C(O)=C\OC(C)=O  48.0
C#CCC(=O)C1(O)COC(=C)O1  57.3
CC(=O)OCC(=O)C1C=C=CO1  75.8